Computed reactions, easiest found (gas phase, electronic energies; reactants and products apart; closed-shell steps only)

**CC1C=N/C1=C\N**
1. C/C=C/N=C=CN; ΔE = 0.32 ± 0.02 eV   barrier 1.82 ± 0.02 eV  (ring opening)
2. CC1C=[NH+][C-]1C=N; ΔE = 1.26 ± 0.02 eV   barrier 2.00 ± 0.02 eV  ([1,4] hydrogen shift)
3. CC(N)C1=NC=C1; ΔE = 1.48 ± 0.02 eV   barrier 3.77 ± 0.03 eV  ([1,5] shift of a group)
4. CC(C#N)/C=C/N; ΔE = -1.23 ± 0.02 eV   barrier 3.83 ± 0.02 eV

**C=C(S)C(=O)CC**
1. C=C1SC1(O)CC; ΔE = 0.76 ± 0.02 eV   barrier 1.42 ± 0.02 eV
2. CCC1(O)CC1=S; ΔE = 1.41 ± 0.02 eV   barrier 1.73 ± 0.02 eV
3. CC/C(O)=C1\CS1; ΔE = 0.81 ± 0.02 eV   barrier 1.86 ± 0.09 eV
4. CCC(=O)C(C)=S; ΔE = -0.03 ± 0.02 eV   barrier 2.61 ± 0.02 eV  ([1,3] hydrogen shift)
5. CC1(S)CCC1=O; ΔE = 0.18 ± 0.02 eV   barrier 2.76 ± 0.09 eV

**C=COC(C)[SiH](C)C**
1. C=C[SiH](C)C.CC=O; ΔE = 0.19 ± 0.02 eV   barrier 1.92 ± 0.03 eV  (loss of acetaldehyde)
2. CC=O.CC=[Si](C)C; ΔE = 1.02 ± 0.02 eV   barrier 2.52 ± 0.02 eV  (loss of acetaldehyde)
3. C=CO[Si](C)(C)CC; ΔE = -1.89 ± 0.02 eV   barrier 2.56 ± 0.03 eV
4. C=CO.C=C[SiH](C)C; ΔE = 0.60 ± 0.02 eV   barrier 2.79 ± 0.02 eV
5. CC1OCC[Si]1(C)C; ΔE = -0.92 ± 0.02 eV   barrier 2.98 ± 0.03 eV
6. C[C@H]1O[C@H](C)[Si]1(C)C; ΔE = -0.17 ± 0.02 eV   barrier 3.15 ± 0.02 eV

**CC1(Cl)CN1O**
1. C/C(CCl)=N\O; ΔE = -1.10 ± 0.02 eV   barrier 1.76 ± 0.09 eV
2. [CH2-]/[N+](O)=C(\C)Cl; ΔE = 1.08 ± 0.02 eV   barrier 1.82 ± 0.02 eV  (ring opening)
3. CC(C)(Cl)N=O; ΔE = -0.44 ± 0.02 eV   barrier 2.39 ± 0.09 eV
4. CC1(Cl)C=N1.O; ΔE = -0.58 ± 0.02 eV   barrier 2.85 ± 0.02 eV  (loss of water)
5. CC1(O)CN1Cl; ΔE = -0.49 ± 0.02 eV   barrier 2.90 ± 0.02 eV

**O=C1NN=C1Cl.OC1NCNN1**
1. O[C@H]1NNCN1[C@@]1(O)NN=C1Cl; ΔE = -0.56 ± 0.04 eV   barrier 1.09 ± 0.04 eV  (addition)

**C1=C[SiH2]1.Cc1[nH+][c-]co1**
1. Cc1oc[c-][n+]1C1C[SiH2]1; ΔE = -1.16 ± 0.03 eV   barrier 2.97 ± 0.03 eV  (addition)

**CC(C)C1=[O+]C=CC1[N+](=O)[O-]**
1. CC(C)C1([N+](=O)[O-])C=CC=[O+]1; ΔE = -0.20 ± 0.03 eV   barrier 0.31 ± 0.03 eV  ([1,5] shift of a group)
2. CC(C)C1=C([N+](=O)[O-])CC=[O+]1; ΔE = 0.16 ± 0.03 eV   barrier 1.43 ± 0.03 eV  ([1,5] hydrogen shift)
3. C[C@H]1C[C@@H]2OC=C[C@@H]2[N+](=O)O1; ΔE = -0.57 ± 0.03 eV   barrier 1.79 ± 0.03 eV

**CN1CN(F)C(N)=CN1**
1. CN1CN=C(N)C(F)N1; ΔE = -2.47 ± 0.03 eV   barrier 0.52 ± 0.03 eV  ([1,3] shift of a group)